Lowest calculated barriers found (gas phase, electronic energies; from a machine-learned potential, ±2 kJ/mol)

reaction, barrier, reaction energy (kJ/mol)
C[C@H]1S[C@H](O)N1C -> CC([S-])/[N+](C)=C/O | 109 | 59
C[C@H]1S[C@H](O)N1C -> CC(S)N(C)C=O | 119 | -87
C[C@H]1S[C@H](O)N1C -> CNC(C)SC=O | 158 | -52